Loss of formaldehyde, calculated (gas phase, electronic energies; products apart; closed-shell steps only; from a machine-learned potential, ±0.6 kcal/mol)

reaction energy in kcal/mol
OCn1ccnn1>>C=O.c1cn[nH]n1  16
C=CN(CO)C(C)=O>>C/C=N/C(C)=O.C=O  23
C/C(N)=C(/C)OCO>>C/C(N)=C(/C)O.C=O  16
C/C=C(\C)C(C)(F)CO>>C=O.CC/C(C)=C(/C)F  21
COC(C)(C)C(N=N)=C(C)C>>C=O.CC(C)=C(N=N)C(C)C  8
COCc1cnn[nH]1>>C=C1CN=NN1.C=O  34
C=C(NCOC)OC>>C=C(NC)OC.C=O  15
C=NC(C)(C=O)C1=NC1>>C=N/C(C)=C1C=N/1.C=O  40
COP(C)CC(C)F>>C=O.CPCC(C)F  31
C=C(Cl)C(N)COCC>>C=O.CCC/C(Cl)=C\N  10